Calculated reaction path (gas phase, electronic energies; from a machine-learned potential, ±0.7 kcal/mol)

C=C(N)C(=N)C(C)C(F)F → C[C@@H](C(F)F)[C@@]1(N)CC1=N

Reactant (Å):
C -0.7 -2.2 -0.4
C -1.2 -1.0 -0.6
N -2.5 -0.8 -1.0
C -0.5 0.3 -0.2
N -1.3 1.3 -0.1
C 0.9 0.3 0.1
C 1.7 1.4 -0.6
C 1.1 0.4 1.6
F 2.5 0.4 1.9
F 0.6 -0.7 2.3
H 0.3 -2.3 -0.1
H -1.2 -3.1 -0.7
H -3.2 -1.5 -0.9
H -2.9 0.1 -0.8
H -0.7 2.2 0.1
H 1.4 -0.7 -0.2
H 2.8 1.3 -0.4
H 1.5 1.3 -1.7
H 1.3 2.4 -0.3
H 0.7 1.3 2.0

Transition state (Å), 41.5 kcal/mol above it:
C -0.6 -1.9 -1.1
C -1.4 -1.1 -0.1
N -2.6 -1.1 0.1
C -0.5 0.0 -0.2
N -1.1 1.2 -0.5
C 0.9 0.1 0.3
C 1.8 1.1 -0.5
C 0.8 0.5 1.8
F 2.1 0.6 2.2
F 0.2 -0.4 2.5
H 0.4 -2.1 -0.9
H -1.1 -2.3 -2.0
H -3.1 -1.9 -0.2
H -2.1 1.1 -0.6
H -0.6 1.9 -0.9
H 1.3 -0.9 0.3
H 2.8 1.0 -0.2
H 1.7 0.8 -1.6
H 1.4 2.1 -0.4
H 0.3 1.5 1.9

Product (Å), at 27.8 kcal/mol:
C -0.6 -1.2 -1.4
C -1.4 -1.2 -0.1
N -2.3 -1.7 0.6
C -0.5 -0.0 -0.3
N -1.1 1.2 -0.5
C 0.8 0.0 0.4
C 1.9 0.8 -0.4
C 0.6 0.7 1.8
F 1.8 0.8 2.4
F -0.1 -0.1 2.6
H 0.3 -1.9 -1.5
H -1.1 -1.0 -2.3
H -2.6 -2.5 0.2
H -2.1 1.2 -0.5
H -0.8 1.6 -1.4
H 1.2 -1.0 0.6
H 2.8 0.8 0.1
H 2.0 0.3 -1.4
H 1.5 1.8 -0.5
H 0.2 1.6 1.7

Bond lengths, start to saddle to product (Å; atoms in order): N3-H14 1.01, 2.38, 3.06; C1-C4 2.48, 2.08, 1.57; N5-H14 2.15, 1.01, 1.01


CC1OCCC=C1CS → C=C/C(=C/C)CS.C=O (retro-[4+2] cycloaddition)

Reactant (Å):
C 0.1 1.1 -1.8
C 0.2 -0.0 -0.9
O -0.9 -0.9 -1.3
C -1.3 -1.9 -0.4
C -0.4 -2.0 0.9
C -0.2 -0.7 1.4
C 0.1 0.3 0.6
C 0.4 1.7 1.1
S 2.1 2.1 1.2
H 0.2 0.8 -2.8
H 0.9 1.8 -1.7
H -0.8 1.7 -1.7
H 1.2 -0.5 -1.0
H -2.3 -1.7 -0.1
H -1.2 -2.9 -0.9
H 0.6 -2.4 0.6
H -0.8 -2.7 1.6
H -0.3 -0.5 2.5
H -0.1 2.5 0.5
H -0.0 1.8 2.1
H 2.5 1.9 -0.0

Transition state (Å), 46.1 kcal/mol above it:
C 0.5 1.1 -1.9
C 0.5 0.1 -0.8
O -1.3 -0.9 -1.3
C -1.7 -1.8 -0.4
C -0.2 -2.1 0.9
C 0.0 -0.8 1.4
C 0.3 0.3 0.5
C 0.2 1.7 1.1
S 1.8 2.5 1.6
H 0.3 0.6 -2.8
H 1.5 1.6 -1.9
H -0.2 1.9 -1.7
H 0.9 -0.9 -1.1
H -2.4 -1.5 0.3
H -1.6 -2.8 -0.7
H 0.5 -2.4 0.1
H -0.5 -2.8 1.6
H -0.4 -0.6 2.4
H -0.3 2.4 0.4
H -0.4 1.7 2.0
H 2.4 2.3 0.4

Product (Å), at 24.1 kcal/mol:
C 0.8 1.1 -1.9
C 0.9 0.1 -0.8
O -2.1 -1.0 -2.0
C -2.3 -1.3 -0.9
C 0.4 -2.2 1.1
C 0.5 -0.9 1.4
C 0.4 0.2 0.5
C -0.2 1.4 1.0
S 1.0 2.3 2.2
H 0.1 0.8 -2.6
H 1.8 1.1 -2.4
H 0.6 2.1 -1.5
H 1.3 -0.9 -1.1
H -2.4 -0.5 -0.1
H -2.5 -2.3 -0.6
H 0.3 -2.6 0.1
H 0.4 -3.0 1.9
H 0.6 -0.7 2.5
H -0.5 2.1 0.2
H -1.0 1.2 1.6
H 2.0 2.4 1.3

Bond lengths, start to saddle to product (Å; atoms in order): C2-O3 1.43, 2.12, 3.37; C4-C5 1.52, 1.98, 3.50